Computed barriers for different R in [R]CO with nitrone (electronic energies, gas phase; reactants and products apart; closed-shell steps only; lowest routes found; machine-learned potential)

R = bromo: C=[N+](C)[O-].OCBr → C=NO.COCBr

| R | barrier (kJ/mol) | reaction energy (kJ/mol) |
|---|---|---|
| methoxymethyl | 276 ± 3 | 5 ± 3 |
| chloromethyl | 293 ± 2 | 0 ± 2 |
| 4-chlorophenyl | 282 ± 4 | -6 ± 4 |
| methyl | 291 ± 2 | -7 ± 2 |
| 4-aminophenyl | 287 ± 4 | -6 ± 4 |
| cyanomethyl | 280 ± 3 | -4 ± 3 |
| silyl | 274 ± 2 | -11 ± 2 |
| bromo | 269 ± 2 | -9 ± 2 |
| H | 284 ± 2 | -7 ± 2 |
| isopropyl | 283 ± 3 | -8 ± 3 |